Lowest calculated barriers found (gas phase, no zero-point energy; reactants and products apart; from a machine-learned potential)

reaction, barrier, reaction energy (kcal/mol)
CC1=C(CCl)S1.CC1=C(P)C1=O >> CC1=[S+][C@@]1(CCl)[C@@]1(P)C(C)=C1[O-]  11.1 ± 0.8  +0.6 ± 0.9
CC1=C(CCl)S1.CC1=C(P)C1=O >> C[C@@]12C(P)=C1O[C@@]1(C)S[C@@]21CCl  17.4 ± 0.9  -18.8 ± 0.8
CC1=C(CCl)S1.CC1=C(P)C1=O >> CC(=S)C1(CCl)C(=O)C(P)=C1C  27.7 ± 0.8  -73.7 ± 0.8
C#[N+][O-].O=C(F)Cc1ccccc1 >> O=C(F)C[C@]12C=C[C@H](C=C1)[N+]([O-])=C2  42.1 ± 2.2  +12.1 ± 0.9
CCC(C)(Cl)C=N >> C=C(C=N)CC.Cl  54.7 ± 0.5  +16.7 ± 0.5
CCC(C)(Cl)C=N >> C/C=C(\C)C=N.Cl  55.4 ± 0.5  +14.8 ± 0.5
CCC(C)(Cl)C=N >> C/C(Cl)=C/N.C=C  63.4 ± 0.5  +26.8 ± 0.5
CCC(C)(Cl)C=N >> C/C(Cl)=C\N.C=C  64.6 ± 0.5  +30.4 ± 0.5
CCC(C)(Cl)C=N >> CCC(C)=C=N.Cl  69.5 ± 0.5  +25.6 ± 0.5
CCC(C)(Cl)C=N >> CC(C)(C=N)CCl  71.6 ± 0.5  +1.4 ± 0.5
CCC(C)(Cl)C=N >> CCC(C=N)CCl  75.5 ± 0.5  +2.9 ± 0.5
CCC(C)(Cl)C=N >> C#N.CCC(C)Cl  99.8 ± 0.6  +8.9 ± 0.5